[3,3] sigmatropic shift: 10 computed examples (gas phase, electronic energies; closed-shell steps only; from a machine-learned potential)

barrier, reaction energy in kcal/mol
C=NPC(C)(/C=C\C)NC → CN/C(C)=C/C(C)CN=P: 31.8 ± 0.7, -2.5 ± 0.7
C=CC(O)C(=N)C#CC → CC(=C=C=N)C/C=C\O: 42.8 ± 0.7, 7.5 ± 0.6
C=C=C(/C=C\F)C(C)(C)C=O → C=C=C=CC(F)OC=C(C)C: 54.2 ± 0.8, 18.7 ± 0.8
C=CC(O)N=C=CS → N#CC(S)C/C=C/O: 19.8 ± 0.6, -29.3 ± 0.6
CC1=C(C)[C@H]2[C@@H]1N2C=O → CC1=C[C@@H]2N=CO[C@]12C: 14.6 ± 0.6, -32.8 ± 0.6
C#CC(C)OC(=O)CO → CC=C=COC(=O)CO: 45.1 ± 0.4, 1.2 ± 0.4
C=NC(C)C(C)=C=CC → CC#CC(C)C/N=C/C: 31.9 ± 0.6, -4.7 ± 0.6
C=C(C)OC(C)C#CSN → CC=C=C(CC(C)=O)SN: 27.7 ± 0.7, -22.7 ± 0.7
O=C(O)/C=C/c1ccco1 → O=C[C@@H]1C=C=C[C@@H]1C(=O)O: 100.2 ± 2.1, 74.7 ± 2.0
C#CP(C)C(O)(O)C=O → CP=C=COC=C(O)O: 36.0 ± 0.6, 17.2 ± 0.6